Calculated start, saddle point and product (gas phase, electronic energies; machine-learned potential, ±3 kJ/mol)

F[C@@H]1N2COCC[C@@]12SP → FCC1(SP)CCOC=N1

Reactant (Å):
F 0.356 1.684 -2.073
C 0.562 0.794 -1.072
N 0.252 -0.559 -1.366
C 1.160 -1.620 -0.924
O 0.934 -2.066 0.383
C 0.880 -0.992 1.302
C -0.412 -0.219 1.089
C -0.570 0.154 -0.371
S -2.242 0.458 -0.952
P -2.727 2.301 -0.072
H 1.473 1.032 -0.533
H 1.014 -2.486 -1.563
H 2.187 -1.246 -1.035
H 0.906 -1.429 2.296
H 1.765 -0.353 1.189
H -0.444 0.675 1.712
H -1.247 -0.860 1.372
H -1.529 2.992 -0.358
H -2.371 2.036 1.271

Transition state (Å), 252 kJ/mol above it:
F 0.764 2.045 -0.934
C 0.800 0.724 -1.105
N -0.131 -1.305 -1.229
C 1.042 -1.769 -0.668
O 1.151 -1.957 0.722
C 0.844 -0.785 1.457
C -0.447 -0.153 0.966
C -0.395 -0.073 -0.549
S -1.923 0.590 -1.346
P -2.589 2.274 -0.294
H 1.083 0.465 -2.124
H 1.457 -2.648 -1.149
H 1.715 -0.781 -0.861
H 0.773 -1.086 2.499
H 1.669 -0.073 1.355
H -0.562 0.836 1.406
H -1.310 -0.761 1.243
H -1.380 2.980 -0.121
H -2.611 1.767 1.024

Product (Å), at -103 kJ/mol:
F 0.659 2.232 -0.601
C 0.880 0.965 -1.116
N 0.158 -1.287 -1.248
C 0.654 -2.209 -0.533
O 0.995 -2.192 0.769
C 0.942 -0.905 1.397
C -0.241 -0.108 0.897
C -0.172 -0.017 -0.620
S -1.814 0.364 -1.375
P -2.734 1.925 -0.321
H 0.846 1.017 -2.201
H 0.854 -3.181 -0.966
H 1.873 0.648 -0.792
H 0.876 -1.100 2.463
H 1.885 -0.393 1.196
H -0.241 0.883 1.348
H -1.166 -0.616 1.179
H -1.660 2.826 -0.183
H -2.643 1.438 1.002

Bond lengths, start to saddle to product (Å; atoms in order): C2–N3 1.42, 2.24, 2.37; C4–H13 1.10, 1.21, 3.12; C2–H13 2.61, 1.78, 1.09